Easiest reactions found, calculated (gas phase, electronic energies; reactants and products apart; closed-shell steps only; from a machine-learned potential)

C=CC1=C=NO[C]1

| product | barrier (kJ/mol) | reaction energy (kJ/mol) |
|---|---|---|
| C=CC(=C=O)C#N | 12 ± 10 | -516 ± 9 |

BCN1OCNC1=N

| product | barrier (kJ/mol) | reaction energy (kJ/mol) |
|---|---|---|
| BOCNC(=N)N=C | 96 ± 2 | -256 ± 2 |
| BCN1OCN=C1N | 227 ± 2 | -16 ± 2 |
| BCN(O)C(=N)N=C | 280 ± 2 | +61 ± 2 |
| BCN(C#N)OCN | 326 ± 2 | +53 ± 2 |

C#CS.ClC=C(Cl)Cl

| product | barrier (kJ/mol) | reaction energy (kJ/mol) |
|---|---|---|
| S=C=CC(Cl)(Cl)CCl | 109 ± 2 | -175 ± 2 |
| S=C=CC(Cl)C(Cl)Cl | 111 ± 2 | -180 ± 2 |
| C#CS/C(Cl)=C\Cl.Cl | 238 ± 2 | -30 ± 2 |

CC1(N)C=CC(F)=CO1

| product | barrier (kJ/mol) | reaction energy (kJ/mol) |
|---|---|---|
| C/C(N)=C/C=C(/F)C=O | 78 ± 3 | 0 ± 3 |
| CC1OC(N)=CC=C1F | 270 ± 3 | -16 ± 3 |

CC(=S)[C@@H]1[C@H](C)CCP1C

| product | barrier (kJ/mol) | reaction energy (kJ/mol) |
|---|---|---|
| C=C(S)[C@@H]1[C@H](C)CCP1C | 242 ± 3 | +20 ± 3 |

CCC1(C)C=CC(C)=C1OC

| product | barrier (kJ/mol) | reaction energy (kJ/mol) |
|---|---|---|
| CCC1(OC)C(C)=CC=C1C | 189 ± 2 | -4 ± 2 |
| CCC1=CC=C(C)C1(C)OC | 189 ± 2 | +9 ± 2 |
| CCC1C=C(C)C(OC)=C1C | 198 ± 2 | -12 ± 2 |
| CC[C@@]12CC=C(C)[C@]1(OC)C2 | 297 ± 2 | +36 ± 2 |
| CO[C@@H]1C(C)=C[C@H]2[C@H](C)[C@@]12C | 312 ± 2 | +34 ± 2 |
| CC[C@@]1(C)CC=C(C)[C@]12CO2 | 322 ± 2 | +2 ± 2 |